Easiest calculated reactions found for CC(=O)OC(=O)CCF, by partner (electronic energies, gas phase; reactants and products apart; ±1 kcal/mol)

barrier and reaction energy in kcal/mol
boron trifluoride → CC(=O)F.O=C(CCF)OB(F)F   20.4   5.8
formonitrile oxide → CC(=O)O/C=N\OC(=O)CCF   26.9   -32.7
ethanol → CCOC(C)=O.O=C(O)CCF   31.8   -16.2
furan → CC(=O)O[C@]1(CCF)O[C@H]2C=C[C@@H]1O2   34.5   10.0
imidazole → CC(=O)O[C@]1(CCF)O[C@@H]2N=C[C@H]1N2   36.0   18.2
1-methoxybutadiene → CO[C@H]1C=CCO[C@]1(C)OC(=O)CCF   37.5   -10.9
2-methoxybutadiene → C=C(OC(=O)CCF)OC(C)C(=C)OC   43.1   5.5